Isomers by computed energy, kJ/mol (gas phase, electronic energies; best shapes found; from a machine-learned potential)

| isomer | energy |
|---|---|
| C=C(O)/C(C)=C(/CC)N(C)C | 0 |
| CCC1(N(C)C)CC(O)=C1C | 12 ± 3 |
| C=C([O-])C(C)C(CC)=[N+](C)C | 81 ± 3 |
| C=[N+](C)[C-](CC)/C(C)=C(/C)O | 93 ± 3 |

| isomer | energy |
|---|---|
| O=CC1(C#CCl)CCCC1 | 0 |
| ClC1=C=C2CCCCC2O1 | 68 ± 3 |
| O[C@H]1[C@@H]2CC[C@@]1(C#CCl)C2 | 68 ± 3 |

| isomer | energy |
|---|---|
| CC(=S)NC(F)C#N | 0 |
| CC1=NC(F)C=NS1 | 20 ± 2 |
| C=C1NC(F)C=NS1 | 65 ± 2 |
| CC12N=C(F)CN1S2 | 71 ± 2 |
| CC1=NC(F)=C[N-][SH+]1 | 180 ± 2 |

| isomer | energy |
|---|---|
| CCC1=C(C#N)CCS1 | 0 |
| N=C1CCC2=C1CCS2 | 4 ± 3 |
| C/C=C(/C#N)C(=S)CC | 84 ± 3 |
| C=CC(C#N)C(=S)CC | 108 ± 3 |
| C/C=C1\SCCC1=C=N | 119 ± 3 |
| C/C=C1/SCCC1=C=N | 124 ± 3 |
| N=C=C1CCSC12CC2 | 181 ± 3 |
| CCC1=[S+][CH-]CC1C#N | 183 ± 3 |

| isomer | energy |
|---|---|
| CC1(C)OCC(=O)SS1 | 0 |
| CC1(C)OC=C(O)SS1 | 61 ± 3 |
| CC1(C)OC(C(O)=S)S1 | 75 ± 3 |
| CC(C)(OC=C=O)SS | 139 ± 3 |

| isomer | energy |
|---|---|
| C=C/C=C(/N)C#CC | 0 |
| C=C=C=C(N)/C=C/C | 40 ± 2 |
| C=C=C1C(N)=CC1C | 46 ± 2 |
| CC#CC(C)C=C=N | 50 ± 2 |
| C=C=CC(C)C=C=N | 61 ± 2 |
| C=CC1=C(C)C=C1N | 104 ± 2 |

| isomer | energy |
|---|---|
| CCC1=CCSCS1 | 0 |
| CC/C=C1\CSCS1 | 7 ± 2 |
| CCC#CCSCS | 134 ± 2 |
| CCC#CC[SH+]C[S-] | 311 ± 2 |

| isomer | energy |
|---|---|
| CC1CCC/C(=C\F)C1=O | 0 |
| C=CCC(C)C(=O)/C=C/F | 96 ± 3 |
| C[C@H]1CC[C@@H]2OC1=C[C@@H]2F | 146 ± 3 |
| CC1CCCOC1=C=CF | 166 ± 3 |
| CC(=C=C=CF)CCCO | 246 ± 3 |
| C=CCCCOC#CCF | 292 ± 3 |

| isomer | energy |
|---|---|
| CN[SiH](C)F | 0 |
| CN(C)[SiH2]F | 78 ± 1 |
| C[NH+](C)[SiH-]F | 227 ± 2 |

| isomer | energy |
|---|---|
| CC/C(=C\[SiH3])C(=O)C[SiH3] | 0 |
| O=C(C[SiH3])C1(C[SiH3])CC1 | 32 ± 3 |
| CC/C(=C\[SiH3])C(=[OH+])C[SiH2-] | 180 ± 3 |